Isomers, calculated energies in kcal/mol (electronic energies, gas phase; best shapes found; from a machine-learned potential)

C#CC[C@@H]1C=CN[C@H]1O  0.0
C#CCC(C=O)/C=C\N  4.1 ± 0.6
C=C=CC(N)/C=C/C=O  6.7 ± 0.6
C#CCC(/C=C\N)=C\O  11.5 ± 0.6
C#CC/C(=C/C=N)CO  14.0 ± 0.6
C=C=CO/C=C/C=C\N  22.1 ± 0.6
N/C=C\C1C=C=COC1  31.8 ± 0.6
N/C=C\[C@@H]1C=C=C[C@H]1O  50.5 ± 2.1

CC(=O)C[C@@H]1C[C@@H](C=O)C(=O)N1  0.0
CC(=O)C/C=C/C(C=O)C(N)=O  14.1 ± 0.8
C[C@@H]1C=C[C@@H]([C@H](C=O)C(N)=O)O1  18.9 ± 0.8
CC(=O)/C=C\[C@@H]1[C@H](O)[C@H]1C(N)=O  28.7 ± 0.8
CC(=O)C/C=C/C(C=O)=C(\[NH3+])[O-]  39.5 ± 0.8